Easiest reactions found, calculated (gas phase, electronic energies; reactants and products apart; closed-shell steps only)

product, reaction energy, barrier (kcal/mol)

From C=C([SiH3])CO.CC=C=C(N)S
C/C=C(/C(N)=S)C(C)([SiH3])CO	-50.4 ± 0.8	20.9 ± 0.8
From C=N[C@]1(C)S[C@@H](C)[C@H]1C
C=NC(=C)[C@H](C)[C@H](C)S	6.3 ± 0.6	44.1 ± 0.7
C/N=C(/C)C(C)C(C)=S	2.1 ± 0.6	49.8 ± 0.6
C/C=C\C.C=NC(C)=S	23.1 ± 0.7	61.5 ± 2.1
C=CC(C)S/C(C)=N/C	3.4 ± 0.6	65.7 ± 0.6
From CS[C@H]1CCS[C@H](C)O1
C=CSCCC(O)SC	15.2 ± 0.6	68.5 ± 0.7
C=COC(CCS)SC	21.3 ± 0.6	69.7 ± 0.7
CS/C=C/CSC(C)O	14.3 ± 0.7	70.3 ± 0.6
C=C[C@@H](O[C@@H](C)S)SC	22.8 ± 0.7	79.7 ± 2.1
COC(C)SCCC=S	25.3 ± 0.6	84.8 ± 0.7
From C#CC#CSC
CS[C]C1=C=C1	48.6 ± 0.4	57.4 ± 0.4
C#CC(C)=C=S	-11.5 ± 0.4	62.6 ± 0.4
From CC1(F)C(=O)CC1=O
C=C=O.CC(F)=C=O	35.4 ± 0.6	46.8 ± 0.6
C/C(F)=C1\CC(=O)O1	-4.3 ± 0.6	47.2 ± 0.6
C=C1C(=O)CC1=O.F	8.8 ± 0.6	62.1 ± 0.6
C[C@@]12C(=O)[C@@H]1C2=O.F	28.2 ± 0.6	62.2 ± 0.6
C/C(F)=C(/O)C=C=O	2.2 ± 0.6	64.2 ± 0.6
CC1(F)C(=O)C=C1O	-0.8 ± 0.6	71.2 ± 0.6
CC(F)C(=O)C=C=O	-13.5 ± 0.6	73.5 ± 0.6
From CC/C(Cl)=C(/C)C=O
C/C=C(Cl)/C(C)=C\O	7.4 ± 0.6	32.1 ± 0.6
CCC1(Cl)OC=C1C	23.0 ± 0.6	48.0 ± 0.6
CC1=CO[C@H](C)[C@@H]1Cl	-2.0 ± 0.6	67.8 ± 0.6
CC=C=C(C)C=O.Cl	27.6 ± 0.6	69.1 ± 0.6
C=C(Cl)/C(C)=C\OC	23.1 ± 0.6	77.2 ± 0.6
CC1=COCCC1Cl	-3.0 ± 0.6	81.4 ± 2.1
C.C=C(Cl)C(C)=C=O	22.0 ± 0.6	87.2 ± 0.6
CC/C(C=O)=C(/C)Cl	-0.2 ± 0.6	90.1 ± 0.6
From CC(Br)C1=NC1.CC(F)C#CF
CC(F)=C=C(F)N1C[C@H]1[C@H](C)Br	-46.5 ± 0.8	20.4 ± 0.8
From C[C@H]1B[C@](C)(CC=O)O1
CC1[BH2-]CC(CC=O)=[O+]1	-1.5 ± 0.6	20.2 ± 0.7
CC1(CC=O)[BH2-]CC=[O+]1	1.3 ± 0.6	20.4 ± 0.7
B[C@]1(C)CC(=O)[C@H](C)O1	-19.3 ± 0.6	35.4 ± 0.7
C=C(C)OC(C)[BH2-]C#[O+]	-20.7 ± 0.6	43.7 ± 0.7